Calculated start, saddle point and product (gas phase, no zero-point energy; from a machine-learned potential, ±3 kJ/mol)

CCSC(CC)CCO → CC=S.CCCCCO

25
reactant, positions in Å
C 3.82 -0.41 0.86
C 2.30 -0.47 0.93
S 1.61 0.20 -0.61
C -0.17 0.09 -0.26
C -0.64 -1.36 -0.27
C -2.12 -1.54 0.05
C -0.89 0.97 -1.30
C -2.06 1.75 -0.72
O -1.54 2.65 0.25
H 4.16 0.61 0.73
H 4.25 -0.80 1.78
H 4.19 -1.01 0.03
H 1.96 -1.49 1.07
H 1.93 0.13 1.76
H -0.32 0.53 0.73
H -0.43 -1.78 -1.26
H -0.05 -1.93 0.45
H -2.37 -2.60 0.13
H -2.38 -1.07 1.00
H -2.76 -1.11 -0.72
H -0.19 1.70 -1.72
H -1.25 0.35 -2.12
H -2.56 2.30 -1.53
H -2.79 1.08 -0.26
H -2.28 3.10 0.66

25
transition state, 303 kJ/mol above the reactant
C 4.33 -0.09 0.13
C 2.84 0.00 -0.16
S 2.44 0.46 -1.85
C -0.66 -0.07 0.18
C -0.86 -1.54 0.09
C -2.30 -1.96 0.45
C -1.26 0.86 -0.81
C -2.38 1.72 -0.24
O -1.82 2.54 0.78
H 4.81 0.87 -0.01
H 4.49 -0.41 1.16
H 4.80 -0.81 -0.54
H 2.35 -0.97 -0.01
H 2.33 0.70 0.51
H -0.24 0.36 1.09
H -0.65 -1.88 -0.93
H -0.17 -2.06 0.75
H -2.42 -3.04 0.37
H -2.54 -1.66 1.47
H -3.01 -1.49 -0.22
H -0.49 1.54 -1.20
H -1.65 0.30 -1.66
H -2.81 2.33 -1.04
H -3.17 1.08 0.17
H -2.52 3.06 1.17

25
product, 79 kJ/mol relative to the reactant
C 3.79 0.04 -0.68
C 2.85 -0.55 -1.67
S 2.06 0.27 -2.82
C -0.22 -0.22 0.52
C -0.92 -1.57 0.56
C -2.39 -1.51 0.97
C -0.81 0.77 -0.48
C -1.80 1.75 0.11
O -1.09 2.59 1.01
H 3.90 1.11 -0.82
H 3.43 -0.17 0.33
H 4.77 -0.44 -0.77
H 2.69 -1.62 -1.59
H 0.83 -0.39 0.28
H -0.23 0.24 1.52
H -0.84 -2.04 -0.42
H -0.39 -2.22 1.26
H -2.81 -2.51 1.06
H -2.51 -1.01 1.93
H -2.98 -0.97 0.23
H -0.01 1.36 -0.94
H -1.30 0.23 -1.30
H -2.26 2.35 -0.68
H -2.60 1.22 0.65
H -1.71 3.20 1.42

Bond lengths, start to saddle to product (Å; atoms in order): C2–H14 1.09, 1.09, 2.81; S3–C4 1.82, 3.75, 4.08; C4–H14 2.91, 3.11, 1.09


CNC(C)(N)C(C)C → CC(=N)C(C)C.CN (loss of methylamine)

24
reactant, positions in Å
C -1.52 -1.88 -0.23
N -0.53 -1.18 -1.04
C -0.13 0.20 -0.68
C -1.33 0.94 -0.10
N 0.26 0.92 -1.89
C 1.10 0.23 0.26
C 0.95 -0.64 1.51
C 1.50 1.64 0.66
H -1.31 -1.91 0.84
H -1.58 -2.90 -0.59
H -2.50 -1.43 -0.37
H 0.30 -1.74 -1.13
H -1.08 1.99 0.01
H -2.17 0.86 -0.79
H -1.64 0.54 0.86
H -0.48 0.81 -2.57
H 1.07 0.45 -2.30
H 1.92 -0.20 -0.34
H 1.85 -0.56 2.11
H 0.80 -1.69 1.27
H 0.11 -0.31 2.12
H 0.79 2.06 1.38
H 1.56 2.30 -0.20
H 2.48 1.62 1.15

24
transition state, 213 kJ/mol above the reactant
C -1.64 -1.90 -0.59
N -0.49 -1.12 -1.09
C -0.12 0.37 -0.59
C -1.34 0.91 0.14
N -0.00 0.94 -1.88
C 1.14 0.29 0.27
C 0.98 -0.53 1.54
C 1.66 1.69 0.61
H -1.53 -2.12 0.47
H -1.70 -2.84 -1.15
H -2.55 -1.33 -0.75
H 0.36 -1.67 -1.06
H -1.12 1.92 0.46
H -2.17 0.97 -0.56
H -1.64 0.32 1.01
H -0.48 -0.48 -2.07
H 0.98 0.99 -2.14
H 1.90 -0.19 -0.36
H 1.94 -0.62 2.06
H 0.63 -1.54 1.34
H 0.28 -0.06 2.23
H 0.98 2.20 1.30
H 1.74 2.30 -0.29
H 2.63 1.63 1.09

24
product, 25 kJ/mol relative to the reactant
C -2.16 -2.74 -0.75
N -0.76 -2.31 -0.77
C 0.19 0.88 -0.60
C -1.15 1.02 0.06
N 0.23 0.66 -1.85
C 1.42 0.98 0.28
C 1.31 0.07 1.51
C 1.67 2.43 0.70
H -2.26 -3.61 -0.10
H -2.57 -3.01 -1.73
H -2.77 -1.95 -0.33
H -0.18 -3.05 -1.16
H -1.19 1.90 0.69
H -1.92 1.08 -0.70
H -1.34 0.15 0.69
H -0.66 -1.52 -1.39
H 1.20 0.56 -2.16
H 2.27 0.64 -0.32
H 2.26 0.05 2.04
H 1.04 -0.95 1.22
H 0.55 0.44 2.20
H 0.84 2.82 1.28
H 1.81 3.07 -0.17
H 2.57 2.49 1.32

Changing bonds at start, saddle and product (Å; atoms numbered as listed): N2–C3 1.47, 1.62, 3.33; N5–H16 1.01, 1.51, 2.40; N2–H16 2.51, 1.18, 1.01